Lowest calculated barriers found (gas phase, no zero-point energy; products apart; closed-shell steps only; from a machine-learned potential)

CC(Cl)C(C)(C)C
1. C=CC(C)(C)C.Cl; barrier 53.6 ± 0.5 kcal/mol, reaction energy 20.8 ± 0.5 kcal/mol  (loss of hydrogen chloride)
2. CC(C)C(C)(C)Cl; barrier 62.5 ± 0.5 kcal/mol, reaction energy -0.7 ± 0.5 kcal/mol
3. C=C(C)C(C)C.Cl; barrier 71.5 ± 0.5 kcal/mol, reaction energy 20.1 ± 0.5 kcal/mol  (loss of hydrogen chloride)


CS(=O)(=O)C[C@H](Cl)[C@H]1CO1
1. CS(=O)(O)=CC(Cl)C1CO1; barrier 60.0 ± 0.7 kcal/mol, reaction energy 43.2 ± 0.7 kcal/mol  ([1,3] hydrogen shift)
2. CC(=O)C(Cl)CS(C)(=O)=O; barrier 63.1 ± 2.1 kcal/mol, reaction energy -28.4 ± 0.7 kcal/mol
3. C=S(=O)(O)CC(Cl)C1CO1; barrier 64.2 ± 0.7 kcal/mol, reaction energy 47.4 ± 0.7 kcal/mol  ([1,3] hydrogen shift)
4. CS(=O)(=O)CC(Cl)CC=O; barrier 64.5 ± 2.1 kcal/mol, reaction energy -20.9 ± 0.7 kcal/mol
5. CS(=O)(=O)C/C(Cl)=C/CO; barrier 65.9 ± 0.7 kcal/mol, reaction energy -10.5 ± 0.7 kcal/mol
6. CS(=O)(=O)C/C=C1/CO1.Cl; barrier 72.7 ± 0.7 kcal/mol, reaction energy 22.8 ± 0.7 kcal/mol  (loss of hydrogen chloride)
7. C=S(C)(=O)O.Cl/C=C1\CO1; barrier 106.5 ± 0.7 kcal/mol, reaction energy 80.7 ± 0.7 kcal/mol


CC#CC(Cl)CCCO
1. C=CCC(Cl)C#CC.O; barrier 70.8 ± 0.6 kcal/mol, reaction energy 12.3 ± 0.6 kcal/mol  (loss of water)
2. CC1=CC(Cl)CCCO1; barrier 81.3 ± 0.7 kcal/mol, reaction energy -26.1 ± 0.6 kcal/mol
3. C=O.CC#CC(Cl)CC; barrier 93.5 ± 0.6 kcal/mol, reaction energy 18.4 ± 0.6 kcal/mol  (loss of formaldehyde)